Isomers, calculated energies in kcal/mol (gas phase, electronic energies; best shapes found; from a machine-learned potential)

isomer,energy
C=C(F)C#CC=O,0.0
C=C(F)C1=CC1=O,3.8 ± 0.5
CC(F)=C=C=C=O,6.6 ± 0.5

---

isomer,energy
CC(CCF)C(N)=O,0.0
CC(CCF)C(=N)O,12.1 ± 0.6
N[C@@]1(O)C[C@H]1CCF,36.9 ± 0.6

---

isomer,energy
CC1=C(Cl)OCCSS1,0.0
CC(=S)C1(Cl)OCCS1,3.0 ± 0.6
C=C(S)C1(Cl)OCCS1,5.6 ± 0.6
C/C(S)=C(\Cl)SCC=O,7.8 ± 0.6
C/C([S-])=C1\OCC[S+]1Cl,22.7 ± 0.6
C/C(S)=C(\Cl)OCC=S,23.4 ± 0.6

---

isomer,energy
C/C=C1\ONSCC1C,0.0
C/C=C/C1(C)CSNO1,2.3 ± 0.6
CC=C=C(C)CSNO,21.1 ± 0.6

---

isomer,energy
Cc1ccc(C2CCC2=O)cc1,0.0
Cc1ccc(C2(C=O)CC2)cc1,4.9 ± 0.5
Cc1ccc([C@@H]2C[C@@H]2C=O)cc1,6.4 ± 0.5
Cc1ccc(C2=C(O)CC2)cc1,8.7 ± 0.5

---

isomer,energy
CC1(C)CC(F)C(=O)ON1,0.0
CC(C)=NOC(=O)C(C)F,1.3 ± 0.7
CC1(C)C[C@@H](F)[C@@]2(O)ON12,11.9 ± 0.7
CC1(C)CC(F)=C(O)ON1,20.7 ± 0.7
CC(C)(CC(F)=C=O)NO,40.9 ± 0.7

---

isomer,energy
C/C=C1\[NH+]=C[B-](S)=C1C,0.0
CC=C=C(C)B(S)C=N,12.3 ± 0.6
C/C=C\C1(C)SB1C=N,17.1 ± 0.6

---

isomer,energy
O=C1CCC=CO1,0.0
CCC(=O)C=C=O,9.6 ± 0.3
O=CC1CCC1=O,20.3 ± 0.3
O=C1CC/C1=C/O,21.8 ± 0.3
O=C[C@@H]1C[C@H]1C=O,24.1 ± 0.3
O=CC1=C(O)CC1,25.5 ± 0.3
O=C=CC/C=C\O,30.6 ± 0.3
O=CC1CC=C1O,35.1 ± 0.3

---

isomer,energy
C=C1CC(Br)(Br)OB1C,0.0
C=C(B(C)Br)C(=O)CBr,9.3 ± 0.6
C=C1B(C)OC1(Br)CBr,14.5 ± 0.6
C=BOC(Br)(C=C)CBr,52.3 ± 0.6

---

isomer,energy
CC1=CC/C1=C/F,0.0
CC1=CC/C1=C\F,0.2 ± 0.5
C#C/C(C)=C\CF,5.0 ± 0.5
C=CC(C)=C=CF,6.8 ± 0.5
C/C=C(/C)C#CF,19.0 ± 0.5
C/C=C1\C\C1=C\F,19.7 ± 0.5
C/C=C(\C)C#CF,20.6 ± 0.5